Computed activation energies (gas phase, electronic energies; from a machine-learned potential, ±0.4 kcal/mol)

Start: O=CC(Br)CO
- C=O.O/C=C/Br: activation energy 42.7 kcal/mol  (loss of formaldehyde)
- O[C@@H]1OC[C@H]1Br: activation energy 54.6 kcal/mol
- O/C=C(/Br)CO: activation energy 57.8 kcal/mol
- O=CC(O)CBr: activation energy 61.3 kcal/mol
- Br.O=C/C=C/O: activation energy 63.5 kcal/mol  (loss of hydrogen bromide)
- C=CBr.O=CO: activation energy 67.5 kcal/mol  (loss of formic acid)
- C=O.O=CCBr: activation energy 96.3 kcal/mol  (loss of formaldehyde)